Computed reactions, easiest found (gas phase, electronic energies; products apart; closed-shell steps only; machine-learned potential)

# CS(=O)CC(=O)/N=C\S(C)(=O)=O

| product | barrier (kJ/mol) | reaction energy (kJ/mol) | kind |
|---|---|---|---|
| [CH2-][S+](C)OC(N=C=O)S(C)(=O)=O | 132 ± 4 | 56 ± 4 | [3,3] sigmatropic shift |
| [CH2-][S+](O)CC(=O)/N=C\S(C)(=O)=O | 222 ± 4 | 130 ± 4 | [1,3] hydrogen shift |
| CS(=O)/C=C(O)\N=C/S(C)(=O)=O | 285 ± 4 | 63 ± 4 |  |
| CS(=O)/C=C(O)/N=C\S(C)(=O)=O | 285 ± 4 | 45 ± 4 | [1,3] hydrogen shift |
| C=S(=O)(O)/C=N\C(=O)CS(C)=O | 286 ± 4 | 170 ± 4 | [1,3] hydrogen shift |


# C=NC(=O)Cc1ccccc1

| product | barrier (kJ/mol) | reaction energy (kJ/mol) | kind |
|---|---|---|---|
| C=C1C=CC=CC1CN=C=O | 152 ± 3 | 61 ± 3 | [3,3] sigmatropic shift |
| O=C1CC2=C[C@@H]3C=C[C@H]2N1C3 | 228 ± 3 | 170 ± 3 |  |
| C=N[C@@H]1O[C@@H]1c1ccccc1 | 325 ± 9 | 118 ± 3 |  |
| OC1=NCc2ccccc2C1 | 343 ± 3 | -83 ± 3 |  |


# CC(=O)O/C=N/C(=O)CCN

| product | barrier (kJ/mol) | reaction energy (kJ/mol) | kind |
|---|---|---|---|
| C=C=O.NCCC(=O)NC=O | 143 ± 3 | 73 ± 3 | loss of ketene |
| CC(=O)O/C=N/C(O)=C/CN | 308 ± 3 | 37 ± 3 | [1,3] hydrogen shift |
| C=C(O)O/C=N/C(=O)CCN | 320 ± 3 | 73 ± 3 | [1,3] hydrogen shift |


# c1ccc(-c2ccc(C3CC3)cc2)cc1

| product | barrier (kJ/mol) | reaction energy (kJ/mol) | kind |
|---|---|---|---|
| C=CCc1ccc(-c2ccccc2)cc1 | 265 ± 9 | -20 ± 3 |  |